Easiest reactions found, calculated (gas phase, no zero-point energy; relative to separate molecules; from a machine-learned potential, ±2 kJ/mol)

Br.CP(C)CN=C=N

| product | barrier (kJ/mol) | reaction energy (kJ/mol) | kind |
|---|---|---|---|
| CP(C)CNC(=N)Br | 34 | -87 | addition |